Lowest calculated barriers found (gas phase, no zero-point energy; relative to separate molecules; products apart, ions in contact)

product, reaction energy, barrier (kcal/mol)

CCC(S)(Cl)C(C)(C)C=O
CCC(=S)C(C)(C)C(O)Cl	-0.2 ± 0.7	30.0 ± 0.8
CCC(=S)C(C)(C)C=O.Cl	11.1 ± 0.7	39.7 ± 0.7  (loss of hydrogen chloride)
CC[C@@]1(Cl)S[C@@H](O)C1(C)C	-1.8 ± 0.7	44.3 ± 0.7
C=C(C)C(S)(Cl)CC.C=O	29.1 ± 0.7	75.9 ± 0.7  (loss of formaldehyde)
CC(C)C=O.CCC(=S)Cl	15.3 ± 0.7	78.2 ± 0.7


C=CC(S)C=C.O=C(F)C1=CNO1
C=C[C@@H](S)CC[C@@]1(C(=O)F)C=NO1	-36.8 ± 0.9	25.8 ± 0.9  (addition)
C=CC(S)C=C.O=C(F)C1C=NO1	-6.0 ± 0.9	31.2 ± 0.9


C=C(OC(C)C)C(=O)OC
C=CC.COC(=O)C(C)=O	10.7 ± 0.4	47.1 ± 0.4  (loss of propene)
COC(=O)C(=O)CC(C)C	-13.6 ± 0.4	74.2 ± 2.0  ([1,3] shift of a group)
C=C=C(O)OC.CC(C)=O	46.5 ± 0.4	88.8 ± 0.4  (loss of acetone)
C=[O+][C-](O)C(=C)OC(C)C	66.3 ± 0.4	94.6 ± 0.4  ([1,4] hydrogen shift)
CO/C(O)=C1/CCC(C)O1	15.7 ± 0.4	95.8 ± 0.5


F[C@@]12N=N[C@@H]1O2
O=C(F)C1N=N1	-60.9 ± 0.4	15.6 ± 0.5
FC12C=NN1O2	11.2 ± 0.4	20.1 ± 0.4  ([1,3] shift of a group)
O=CC1(F)N=N1	-43.5 ± 0.4	30.3 ± 2.0


N#CC(Br)(Br)N1[C@@H]2P[C@@H]21
N#CC(Br)(Br)/N=C\C=P	-34.6 ± 0.6	29.9 ± 0.6
N#CC(Br)(Br)/N=C/C=P	-38.0 ± 0.6	32.8 ± 0.6
Br.N#C/C(Br)=N\C1C=P1	-18.1 ± 0.7	34.1 ± 0.7  (loss of hydrogen bromide)
N#CC(Br)(Br)NC1C=P1	-25.8 ± 0.6	38.4 ± 0.6
BrC(Br)=C=NC1N=CP1	-8.7 ± 0.6	44.3 ± 0.8
BrC1(Br)[C]NP2[C@@H]3[C@H]2N31	12.8 ± 0.6	60.7 ± 2.1
BrC1(Br)C=NP2[C@@H]3[C@H]2N31	-22.4 ± 0.6	62.2 ± 2.1
N=C1P2[C@@H]3[C@H]2N3C1(Br)Br	-23.9 ± 0.7	62.6 ± 0.6


CNC1=C(O)CCOCN1Br
Br.CNC1=NCOCCC1=O	-17.8 ± 0.8	11.3 ± 0.8  (loss of hydrogen bromide)
C/N=C1/NCOCCC1=[OH+].[Br-]	30.6 ± 2.2	63.0 ± 2.1  (loss of bromide)